Computed barriers and reaction energies (gas phase, no zero-point energy; reactants and products apart; closed-shell steps only)

CC([C:3](C)(C)[O:2][CH3:1])=[C:4]=CBr>>CC(=[C:3](C)C)/[CH:4]=C/Br.[CH2:1]=[O:2]
broken C1–H5, O2–C3; formed C4–H5
Ea = 44 ± 1 kcal/mol, ΔE -1 ± 1 kcal/mol

COC(C)([CH3:1])[C:2](C)=[C:3]=CBr>>CO[C@@]1(C)[CH2:1][C@:2]1(C)/[CH:3]=C/Br
broken C1–H4; formed C1–C2, C3–H4
Ea = 60 ± 2 kcal/mol, ΔE -2 ± 1 kcal/mol

CC(=C=CBr)[C:2](C)([O:1]C)[CH3:3]>>CC(=C=CBr)[C:2](C)=[CH2:3].C[OH:1]
broken O1–C2, C3–H4; formed O1–H4
Ea = 67 ± 1 kcal/mol, ΔE 16 ± 1 kcal/mol

COC(C)(C(C)=[C:2]=[CH:3]Br)[CH3:1]>>COC1(C)C(C)=[C:2]([CH2:3]Br)[CH2:1]1
broken C1–H4; formed C1–C2, C3–H4
Ea = 94 ± 1 kcal/mol, ΔE -10 ± 1 kcal/mol

* * *

C[C:1]#[C:2]C(N)Br.OC1=[C-:3][O+]=C=C1P>>C[C:1]1=[C:2]([C@H](N)Br)[C@:3]12O[C]C(P)=C2O
formed C1–C3, C2–C3
Ea = -3 ± 2 kcal/mol, ΔE -79 ± 2 kcal/mol

* * *

CO[C:1](C(C)C)([OH:2])[SH:3]>>CO[C:1](C(C)C)=[O:2].[SH2:3]
broken C1–S3, O2–H4; formed S3–H4
Ea = 30 ± 1 kcal/mol, ΔE -7 ± 1 kcal/mol

CC(C)[C:2](O)([O:1]C)[SH:3]>>CC(C)[C:2](O)=[S:3].C[OH:1]
broken O1–C2, S3–H4; formed O1–H4
Ea = 33 ± 1 kcal/mol, ΔE 5 ± 1 kcal/mol

CO[C:1](C(C)C)([OH:2])[SH:3]>>CO[C:1](C(C)C)=[S:3].[OH2:2]
broken C1–O2, S3–H4; formed O2–H4
Ea = 37 ± 1 kcal/mol, ΔE 1 ± 1 kcal/mol

CC(C)[C:2](S)([O:1]C)[OH:3]>>CC(C)[C:2](S)=[O:3].C[OH:1]
broken O1–C2, O3–H4; formed O1–H4
Ea = 41 ± 1 kcal/mol, ΔE 3 ± 1 kcal/mol

C[O:1][C:2](O)(S)[CH:3](C)C>>C[C:3](C)=[C:2](O)S.C[OH:1]
broken O1–C2, C3–H4; formed O1–H4
Ea = 72 ± 1 kcal/mol, ΔE 20 ± 1 kcal/mol

* * *

C[CH2:1][N:2](Cc1ccc(C#N)cc1)[CH:3]=O>>C/[CH:1]=[N:2]/Cc1ccc(C#N)cc1.O=[CH2:3]
broken C1–H4, N2–C3; formed C3–H4
Ea = 86 ± 1 kcal/mol, ΔE 39 ± 1 kcal/mol

* * *

CC[CH:1](/C(C)=N\[OH:3])[F:2]>>CC/[CH:1]=C(\C)N=[O:3].[FH:2]
broken C1–F2, O3–H4; formed F2–H4
Ea = 44 ± 1 kcal/mol, ΔE 26 ± 1 kcal/mol

CC[CH:1](/C(C)=N\[OH:3])[F:2]>>CC/[CH:1]=C(/C)N=[O:3].[FH:2]
broken C1–F2, O3–H4; formed F2–H4
Ea = 51 ± 1 kcal/mol, ΔE 27 ± 1 kcal/mol

C/C(=N/O)[CH:2]([CH2:1]C)[F:3]>>CC(=N/O)/[CH:2]=[CH:1]/C.[FH:3]
broken C1–H4, C2–F3; formed F3–H4
Ea = 63 ± 1 kcal/mol, ΔE 10 ± 1 kcal/mol

CCC(F)/C([CH3:1])=[N:2]\O>>CCC(F)C(=[CH2:1])[NH:2]O
broken C1–H3; formed N2–H3
Ea = 70 ± 1 kcal/mol, ΔE 14 ± 1 kcal/mol

C/C(=N/[OH:3])[CH:2](F)[CH2:1]C>>C/C(N=[O:3])=[CH:2]\F.C[CH3:1]
broken C1–C2, O3–H4; formed C1–H4
Ea = 81 ± 1 kcal/mol, ΔE 38 ± 1 kcal/mol

CCC(F)/[C:1](C)=N\[OH:2]>>CC[C@H](F)[C@H:1](C)N=[O:2]
broken O2–H3; formed C1–H3
Ea = 83 ± 1 kcal/mol, ΔE 18 ± 1 kcal/mol

* * *

C=[C:1]=[CH:2]C(N)(F)[C:3](O)=[CH2:4]>>C=[C:1]1[C@H:2]2[C@@](N)(F)[C@@:3]2(O)[CH2:4]1
formed C1–C4, C2–C3
Ea = 40 ± 1 kcal/mol, ΔE 6 ± 1 kcal/mol

C=[C:1]=[CH:2]C(N)(F)C(=[CH2:3])[OH:4]>>C=[CH:1][C@@H:2]1[C@@](N)(F)C(=[O:4])[CH2:3]1
broken O4–H5; formed C1–H5, C2–C3
Ea = 47 ± 1 kcal/mol, ΔE -17 ± 1 kcal/mol

C=[C:1]=[CH:2]C(N)(F)C(=[CH2:3])[OH:4]>>C=[CH:1][C@H:2]1[C@@](N)(F)C(=[O:4])[CH2:3]1
broken O4–H5; formed C1–H5, C2–C3
Ea = 48 ± 1 kcal/mol, ΔE -16 ± 1 kcal/mol

C=C(C(N)(F)C=[C:2]=[CH2:1])[OH:3]>>C=C1C(N)(F)C=[C:2]([CH3:1])[O:3]1
broken O3–H4; formed C1–H4, C2–O3
Ea = 62 ± 1 kcal/mol, ΔE -25 ± 1 kcal/mol

* * *

N#Cc1ccc([CH2:1][N:2](C=[O:3])CCl)[cH:4]c1>>N#CC1=C[CH:4]([O:3]/C=[N:2]/CCl)C(=[CH2:1])C=C1
broken C1–N2; formed O3–C4
Ea = 73 ± 1 kcal/mol, ΔE 49 ± 1 kcal/mol

* * *

C[N:1](C=[O:2])[CH2:3][CH3:4]>>C/[N:1]=C/[OH:2].[CH2:3]=[CH2:4]
broken N1–C3, C4–H5; formed O2–H5
Ea = 64 ± 1 kcal/mol, ΔE 34 ± 1 kcal/mol

C[CH2:1][N:2](C)C=[O:3]>>C[CH2:1][O:3]/C=[N:2]/C
broken C1–N2; formed C1–O3
Ea = 72 ± 1 kcal/mol, ΔE 16 ± 1 kcal/mol

CC[N:2](C=[O:3])[CH3:1]>>CC/[N:2]=C/[O:3][CH3:1]
broken C1–N2; formed C1–O3
Ea = 74 ± 1 kcal/mol, ΔE 17 ± 1 kcal/mol

C[N:1]([CH:2]=O)[CH2:3]C>>C/[N:1]=[CH:3]\C.O=[CH2:2]
broken N1–C2, C3–H4; formed C2–H4
Ea = 88 ± 1 kcal/mol, ΔE 42 ± 1 kcal/mol

C[N:1](C=O)[CH2:2][CH3:3]>>C[NH:1]C=O.[CH2:2]=[CH2:3]
broken N1–C2, C3–H4; formed N1–H4
Ea = 88 ± 1 kcal/mol, ΔE 23 ± 1 kcal/mol

CC[N:1]([CH:2]=O)[CH3:3]>>CC[N:1]=[CH2:3].O=[CH2:2]
broken N1–C2, C3–H4; formed C2–H4
Ea = 92 ± 1 kcal/mol, ΔE 43 ± 1 kcal/mol